Loss of hydrogen bromide, calculated (gas phase, no zero-point energy; products apart; closed-shell steps only; machine-learned potential, ±0.6 kcal/mol)

(barrier, reaction energy; kcal/mol)
OC(Br)(Br)/C=C1/CN1>>Br.O/C(Br)=C/C1=NC1  16.0  9.2
OC(Br)(Br)/C=C1/CN1>>Br.O=C(Br)/C=C1/CN1  21.7  -4.9
CCC(C)=C=C(Br)CO>>Br.C/C=C(\C)C#CCO  38.0  19.1
CON(C#N)C(C)Br>>Br.C=CN(C#N)OC  44.2  21.9
BrC1CCC1>>Br.C1=CCC1  58.1  26.6
C=NO/C=C(\C)Br>>Br.C=C=CON=C  73.7  36.2